Partners for CS(=O)(=O)C1=CC(=O)C=CC1=O: lowest computed barriers found (gas phase, electronic energies; relative to separate molecules; from a machine-learned potential, ±1.1 kcal/mol)

| partner | products | barrier (kcal/mol) | reaction energy (kcal/mol) |
|---|---|---|---|
| cyclopentadiene | CS(=O)(=O)[C@]12C(=O)C=CC(=O)[C@H]1[C@@H]1C=C[C@H]2C1 | 7.9 | -28.8 |
| ammonia | CS(=O)(=O)C1=CC(N)(O)C=CC1=O | 32.9 | -7.1 |
| formic acid | CS(=O)(=O)C1=CC(=O)CC(OC=O)C1=O | 36.5 | -8.3 |
| ozone | CS(=O)(=O)[C@]12OOO[C@H]1C(=O)C=CC2=O | 4.6 | -43.8 |
| ethanol | CCOC1C(=O)C=CC(=O)C1=S(C)(=O)O | 18.1 | 15.0 |
| hydroxylamine | CS(=O)(O)=C1C(=O)C=CC(=O)C1ON | 21.1 | 11.1 |
| formonitrile oxide | CS(=O)(=O)C1=CC2(C=CC1=O)OC=NO2 | 12.0 | -29.9 |